Computed barriers and reaction energies (gas phase, no zero-point energy; relative to separate molecules)

Clc1ccc(C2=[CH:1]C2)[cH:2]c1.[SH2:3] → ClC1=C[CH:2]([SH:3])C(=C2C[CH2:1]2)C=C1 (addition): broken S3–H4; formed C1–H4, C2–S3; activation energy 31.3 ± 2.2 kcal/mol, ΔE = -3.3 ± 0.8 kcal/mol

Clc1ccc(C2=[CH:1]C2)[cH:2]c1.[SH2:3] → ClC1=C[CH2:2]/C(=C2/C[CH:1]2[SH:3])C=C1 (addition): broken S3–H4; formed C1–S3, C2–H4; activation energy 43.0 ± 0.8 kcal/mol, ΔE = -2.1 ± 0.8 kcal/mol

Clc1ccc([C:2]2=[CH:1]C2)cc1.[SH2:3] → Clc1ccc([C@H:2]2C[C@@H:1]2[SH:3])cc1 (addition): broken S3–H4; formed C1–S3, C2–H4; activation energy 44.6 ± 0.9 kcal/mol, ΔE = -41.2 ± 0.8 kcal/mol

Cl[c:2]1cc[c:1](C2=CC2)cc1.[SH2:3] → Cl[C@H:2]1C=C[C@:1](C2=CC2)([SH:3])C=C1 (addition): broken S3–H4; formed C1–S3, C2–H4; activation energy 54.8 ± 0.8 kcal/mol, ΔE = +19.1 ± 0.8 kcal/mol

Clc1cc[c:1](C2=CC2)[cH:2]c1.[SH2:3] → ClC1=C[CH2:2][C:1](C2=CC2)([SH:3])C=C1 (addition): broken S3–H4; formed C1–S3, C2–H4; activation energy 57.7 ± 2.2 kcal/mol, ΔE = +18.2 ± 0.8 kcal/mol

Cl[c:1]1ccc(C2=CC2)c[cH:2]1.[SH2:3] → Cl[C:1]1([SH:3])C=CC(C2=CC2)=C[CH2:2]1 (addition): broken S3–H4; formed C1–S3, C2–H4; activation energy 62.1 ± 2.1 kcal/mol, ΔE = +13.7 ± 0.8 kcal/mol